[1,2] hydrogen shift, calculated (gas phase, no zero-point energy; closed-shell steps only; from a machine-learned potential)

(barrier, reaction energy; kcal/mol)
CC(=S)OOC1(F)[CH-][NH+]=CC1>>CC(=S)OOC1(F)C=NCC1  40.8 ± 0.8  -31.7 ± 0.8
CC(C)=NC#CS>>CC(C)=[N+]=C=C[S-]  41.3 ± 0.5  7.5 ± 0.5
C=NC(O)OC#CS>>C=NC(O)[O+]=C=C[S-]  44.2 ± 0.6  20.0 ± 0.6
CC1=C(Br)N(C)C(=S)C1>>CC1C=C([S-])[N+](C)=C1Br  47.2 ± 0.6  26.2 ± 0.6
CP1OCN=C=C1S>>CP1OC[N+]#CC1[S-]  47.9 ± 0.6  11.7 ± 0.6
O=C(F)[C@@H]1[C@H]2NN21>>O=C(F)C1[C-]2N[NH+]21  50.4 ± 0.5  41.9 ± 0.5
CC1BO1>>CC1=[O+][BH2-]1  56.8 ± 0.3  17.0 ± 0.3
C/C=N/CC#CO>>C/C=N/C=C\[C]O  65.1 ± 0.6  14.5 ± 0.5
CCC1NCC=C1C>>CCC1=C(C)[CH-]C[NH2+]1  73.3 ± 0.6  46.6 ± 0.6
C=C1C=NN=CC1S>>C=C1C=NN[C]C1S  76.1 ± 0.6  26.5 ± 0.6
SC1CN=C1Cl>>SC1C=[NH+][C-]1Cl  82.5 ± 0.5  42.6 ± 0.4
CC1=NCC1Cl>>CC1=[NH+][CH-]C1Cl  85.4 ± 0.4  46.4 ± 0.4